Calculated reactions, lowest barriers found (gas phase, no zero-point energy; products apart; closed-shell steps only; machine-learned potential, ±0.6 kcal/mol)

Start: CS[C@H](S)[C@@]1(C)C[C@H]1C
→ CS.C[C@@H]1C[C@]1(C)C=S: Ea = 40.1 kcal/mol, energy change 18.6 kcal/mol  (loss of methanethiol)
→ CCC[C@@]1(C)S[C@H]1SC: Ea = 50.6 kcal/mol, energy change -11.4 kcal/mol


Start: C=C(ON)/C(Cl)=C\N
→ C/C(ON)=C(/Cl)C=N: Ea = 29.9 kcal/mol, energy change 0.1 kcal/mol  ([1,5] hydrogen shift)
→ C=C=C(Cl)C=N.NO: Ea = 52.5 kcal/mol, energy change 30.8 kcal/mol
→ C=C=C(Cl)CN.N=O: Ea = 68.7 kcal/mol, energy change 45.9 kcal/mol


Start: C[C@H](Cl)CC(=O)[C@H](C)O
→ C=CCC(=O)C(C)O.Cl: Ea = 56.4 kcal/mol, energy change 21.7 kcal/mol  (loss of hydrogen chloride)
→ C[C@H](Cl)/C=C(\O)[C@H](C)O: Ea = 70.1 kcal/mol, energy change 11.2 kcal/mol  ([1,3] hydrogen shift)
→ C=CC(=O)CC(C)Cl.O: Ea = 71.4 kcal/mol, energy change 15.7 kcal/mol  (loss of water)
→ C=CO.CC(Cl)CC=O: Ea = 81.4 kcal/mol, energy change 30.6 kcal/mol


Start: CPS/N=C1\OCC1C
→ C=CC.CPSN=C=O: Ea = 53.7 kcal/mol, energy change 4.1 kcal/mol  (retro-[2+2] cycloaddition)
→ C=O.CC=C=NSPC: Ea = 65.8 kcal/mol, energy change 33.4 kcal/mol  (retro-[2+2] cycloaddition)
→ C=P.CC1CO/C1=N\S: Ea = 71.2 kcal/mol, energy change 40.7 kcal/mol
→ CPSN=C=C(C)CO: Ea = 90.9 kcal/mol, energy change 12.9 kcal/mol


Start: CC1(O)C=CNC1=O
→ CC(=O)/C(O)=C\C=N: Ea = 56.0 kcal/mol, energy change 18.4 kcal/mol
→ CC1(O)C=CN=C1O: Ea = 56.0 kcal/mol, energy change 14.4 kcal/mol  ([1,3] hydrogen shift)
→ CC1=CC=NC1=O.O: Ea = 69.3 kcal/mol, energy change 20.1 kcal/mol  (loss of water)
→ CC1(O)CC=NC1=O: Ea = 81.1 kcal/mol, energy change 4.1 kcal/mol
→ C[C@]12O[C@H]1CNC2=O: Ea = 81.2 kcal/mol, energy change 11.2 kcal/mol


Start: CSC(C)(C)CCl
→ CSCC(C)(C)Cl: Ea = 42.0 kcal/mol, energy change -1.8 kcal/mol
→ C=C(C)CCl.CS: Ea = 66.1 kcal/mol, energy change 24.1 kcal/mol  (loss of methanethiol)
→ CCC(C)(Cl)SC: Ea = 69.4 kcal/mol, energy change -0.3 kcal/mol